Computed barriers and reaction energies (gas phase, electronic energies; products apart; closed-shell steps only)

C/C=N/[B:1](N)[CH2:2][CH2:3][OH:4] → C/C=N/[B:1](N)[OH:4].[CH2:2]=[CH2:3] (loss of ethylene): broken B1-C2, C3-O4; formed B1-O4; Ea = 40.9 ± 0.6 kcal/mol   ΔE = -10.3 ± 0.6 kcal/mol

C/[CH:1]=[N:2]/B(N)CC[OH:3] → C[CH:1]1[NH:2]B(N)CC[O:3]1 (rearrangement): broken O3-H4; formed C1-O3, N2-H4; Ea = 49.7 ± 0.6 kcal/mol   ΔE = -17.6 ± 0.6 kcal/mol

C/C=[N:1]/B(CCO)[NH2:2] → C/C=[NH+:1]/[B-](CCO)=[NH:2] ([1,3] hydrogen shift): broken N2-H3; formed N1-H3; Ea = 53.8 ± 0.6 kcal/mol   ΔE = 33.3 ± 0.6 kcal/mol

C/C=N/B(N)[CH2:1][CH2:2][OH:3] → C/C=N/B(N)[CH:1]=[CH2:2].[OH2:3] (loss of water): broken C1-H4, C2-O3; formed O3-H4; Ea = 63.4 ± 0.6 kcal/mol   ΔE = 12.1 ± 0.6 kcal/mol

NB(CCO)/[N:2]=C/[CH3:1] → NB(CCO)[NH:2]C=[CH2:1] ([1,3] hydrogen shift): broken C1-H3; formed N2-H3; Ea = 68.6 ± 0.6 kcal/mol   ΔE = -3.6 ± 0.6 kcal/mol

C/[CH:1]=[N:2]/B(N)C[CH2:3]O → C[C@@H:1]1[NH:2]B(N)C[C@@H:3]1O (rearrangement): broken C3-H4; formed C1-C3, N2-H4; Ea = 90.2 ± 0.6 kcal/mol   ΔE = -20.7 ± 0.6 kcal/mol

---

CC/[CH:4]=[C:3](/C[CH:2]=[CH2:1])OC → CC[C@@H:4]1[CH2:1][C@@H:2]2C[C@@:3]21OC (rearrangement): formed C1-C4, C2-C3; Ea = 60.5 ± 0.4 kcal/mol   ΔE = 11.9 ± 0.4 kcal/mol

CC/[CH:4]=C(\OC)[CH2:3][CH:2]=[CH2:1] → CC[CH2:4]C(OC)=[CH2:3].[CH:1]#[CH:2] (loss of acetylene): broken C1-H5, C2-C3; formed C4-H5; Ea = 68.0 ± 0.4 kcal/mol   ΔE = 34.2 ± 0.4 kcal/mol

CC/[CH:4]=[C:3](\OC)[CH2:2]C=[CH2:1] → C([CH3:1])=[CH2:2].CC[C:4]#[C:3]OC (loss of propene): broken C2-C3, C4-H5; formed C1-H5; Ea = 80.2 ± 0.4 kcal/mol   ΔE = 43.8 ± 0.4 kcal/mol

---

CCC1C[CH2:1][C:2]1=[C:3](C)C → CC[C@H]1C[C@H:1]2[C@@H:2]1[C:3]2(C)C (rearrangement): broken C1-H4; formed C1-C3, C2-H4; Ea = 78.2 ± 2.0 kcal/mol   ΔE = 9.3 ± 0.4 kcal/mol

C[C:3](C)=[C:2]1CCC1C[CH3:1] → C[C:3]1(C)[CH2:1]C[C@@H]2CC[C@H:2]21 (rearrangement): broken C1-H4; formed C1-C3, C2-H4; Ea = 111.2 ± 0.4 kcal/mol   ΔE = 6.1 ± 0.4 kcal/mol